Calculated reactions, lowest barriers found (electronic energies, gas phase; products apart, ions in contact; closed-shell steps only)

reactant: COCN(C)[C@@]1(O)O[C@@H]1C
product: COCN(C)C(=O)C(C)O
barrier: 19.8 ± 0.7 kcal/mol
reaction energy: -28.1 ± 0.7 kcal/mol

reactant: COCN(C)[C@@]1(O)O[C@@H]1C
product: CC1OC1=O.CNCOC
barrier: 42.4 ± 0.7 kcal/mol
reaction energy: 15.7 ± 0.7 kcal/mol

reactant: COCN(C)[C@@]1(O)O[C@@H]1C
product: CCOC(=O)N(C)COC
barrier: 50.7 ± 0.7 kcal/mol
reaction energy: -35.5 ± 0.7 kcal/mol

reactant: COCN(C)[C@@]1(O)O[C@@H]1C
product: C=CC(O)(O)N(C)COC
barrier: 64.2 ± 0.7 kcal/mol
reaction energy: -6.6 ± 0.7 kcal/mol

* * *

reactant: NC1OC(O)=C/C1=C/F
product: N=C/C(C=C(O)O)=C\F
barrier: 22.3 ± 0.6 kcal/mol
reaction energy: -0.2 ± 0.6 kcal/mol

reactant: NC1OC(O)=C/C1=C/F
product: N/C=C1\[C@@H](F)[C@@H]1C(=O)O
barrier: 38.9 ± 0.7 kcal/mol
reaction energy: 6.9 ± 0.6 kcal/mol

reactant: NC1OC(O)=C/C1=C/F
product: NC(O)/C(C=C=O)=C\F
barrier: 53.0 ± 0.6 kcal/mol
reaction energy: 10.4 ± 0.6 kcal/mol

* * *

reactant: COCN(C#[NH+])Cc1ccco1
product: C=O.CN(C#[NH+])Cc1ccco1
barrier: 70.1 ± 0.9 kcal/mol
reaction energy: 0.6 ± 0.8 kcal/mol

reactant: COCN(C#[NH+])Cc1ccco1
product: C.[NH+]#CN(C=O)Cc1ccco1
barrier: 87.1 ± 0.9 kcal/mol
reaction energy: 1.7 ± 0.8 kcal/mol

* * *

reactant: CC1OC([SiH3])=C1Br
product: C/C=C(\Br)C(=O)[SiH3]
barrier: 27.2 ± 0.5 kcal/mol
reaction energy: -20.2 ± 0.5 kcal/mol

* * *

reactant: COC(=O)PCO
product: C=O.COC(O)=P
barrier: 39.8 ± 0.5 kcal/mol
reaction energy: 39.1 ± 0.5 kcal/mol

reactant: COC(=O)PCO
product: C=PC(=O)OC.O
barrier: 44.0 ± 0.5 kcal/mol
reaction energy: 12.2 ± 0.5 kcal/mol

reactant: COC(=O)PCO
product: COC1(O)OCP1
barrier: 55.8 ± 0.5 kcal/mol
reaction energy: 24.9 ± 0.5 kcal/mol

reactant: COC(=O)PCO
product: CO.O=C=PCO
barrier: 60.8 ± 0.5 kcal/mol
reaction energy: 29.0 ± 0.5 kcal/mol

reactant: COC(=O)PCO
product: C=O.COC(=O)P
barrier: 84.0 ± 0.5 kcal/mol
reaction energy: 22.6 ± 0.5 kcal/mol

* * *

reactant: CC(=O)OCCC=O
product: C=CC=O.CC(=O)O
barrier: 42.3 ± 0.3 kcal/mol
reaction energy: 13.0 ± 0.3 kcal/mol

reactant: CC(=O)OCCC=O
product: CC1(O)OC=CCO1
barrier: 44.9 ± 0.3 kcal/mol
reaction energy: 13.3 ± 0.3 kcal/mol

reactant: CC(=O)OCCC=O
product: C=C.CC(=O)OC=O
barrier: 61.1 ± 0.4 kcal/mol
reaction energy: 20.4 ± 0.3 kcal/mol

reactant: CC(=O)OCCC=O
product: CC1OCCC(=O)O1
barrier: 61.9 ± 0.3 kcal/mol
reaction energy: -2.1 ± 0.3 kcal/mol

reactant: CC(=O)OCCC=O
product: CC(=O)OC/C=C/O
barrier: 67.2 ± 0.3 kcal/mol
reaction energy: 7.6 ± 0.3 kcal/mol

reactant: CC(=O)OCCC=O
product: C=C(O)OCCC=O
barrier: 74.8 ± 0.3 kcal/mol
reaction energy: 26.6 ± 0.3 kcal/mol

reactant: CC(=O)OCCC=O
product: C=C=O.O=CCCO
barrier: 77.6 ± 0.3 kcal/mol
reaction energy: 38.6 ± 0.3 kcal/mol

reactant: CC(=O)OCCC=O
product: C[C]O.O=CCC=O
barrier: 107.0 ± 0.3 kcal/mol
reaction energy: 83.5 ± 0.3 kcal/mol

* * *

reactant: CONC(Cl)OC
product: CO/C=N\OC.Cl
barrier: 20.0 ± 0.5 kcal/mol
reaction energy: 7.8 ± 0.5 kcal/mol

reactant: CONC(Cl)OC
product: COC(NCl)OC
barrier: 45.5 ± 0.6 kcal/mol
reaction energy: -11.8 ± 0.5 kcal/mol

reactant: CONC(Cl)OC
product: CCl.CONC=O
barrier: 59.5 ± 0.5 kcal/mol
reaction energy: -3.0 ± 0.5 kcal/mol

reactant: CONC(Cl)OC
product: CO.COC(=N)Cl
barrier: 65.1 ± 0.5 kcal/mol
reaction energy: -29.6 ± 0.5 kcal/mol

* * *

reactant: O=C1OC1(F)S
product: O=C(O)C(F)=S
barrier: 11.2 ± 0.4 kcal/mol
reaction energy: -29.3 ± 0.4 kcal/mol

reactant: O=C1OC1(F)S
product: O=C(F)S.[C-]#[O+]
barrier: 14.6 ± 0.4 kcal/mol
reaction energy: -35.0 ± 0.4 kcal/mol

reactant: O=C1OC1(F)S
product: F.O=C1OC1=S
barrier: 49.7 ± 0.4 kcal/mol
reaction energy: 9.2 ± 0.4 kcal/mol